Calculated reactions, lowest barriers found (electronic energies, gas phase; products apart)

reaction, barrier, reaction energy (kJ/mol)
N#CN(C#CF)OC1=CC1>>C=CC(=O)C(F)=C=NC#N  33 ± 3  -508 ± 3
N#CN(C#CF)OC1=CC1>>N#CN=C=C(F)CC=C=O  42 ± 3  -492 ± 3
NC(=O)CC(C(=O)O)c1cccs1>>N[C@@]1(O)C[C@H](c2cccs2)C(=O)O1  165 ± 4  52 ± 4
NC(=O)CC(C(=O)O)c1cccs1>>NC(=O)C/C=C1/CC=CS1.O=C=O  189 ± 4  55 ± 4
NC(=O)CC(C(=O)O)c1cccs1>>O=C1CC(c2cccs2)C(O)(O)N1  227 ± 4  30 ± 4
NC(=O)CC(C(=O)O)c1cccs1>>NC(=O)CCc1cccs1.O=C=O  266 ± 4  -22 ± 4
NC(=O)CC(C(=O)O)c1cccs1>>O=C1C[C@@H](C(=O)O)[C@@]2(CC=CS2)N1  309 ± 4  36 ± 4
NC(=O)CC(C(=O)O)c1cccs1>>NC(=O)/C=C/C(=O)O.c1ccsc1  334 ± 9  106 ± 4
NC(=O)CC(C(=O)O)c1cccs1>>N=C(O)CC(C(=O)O)c1cccs1  344 ± 4  54 ± 4
NC(=O)CC(C(=O)O)c1cccs1>>CC(C(=O)O)c1cccs1.N=C=O  364 ± 4  72 ± 4